Calculated relative energies of isomers, kcal/mol (electronic energies, gas phase; best shapes found; machine-learned potential)

C=NC(Cl)(CC)NC  0.0
CC/C(=N/C)N(C)Cl  27.0 ± 0.6
CCC1(Cl)N(C)N1C  31.1 ± 0.6
CC/C(Cl)=[N+](/C)[N-]C  44.6 ± 0.6

CCC1CBCC1(C)C  0.0
C=CC(C)(C)CBCC  18.7 ± 0.6
B/C=C(/CC)C(C)(C)C  26.1 ± 0.6
BCC(C)(C)C(=C)CC  27.9 ± 0.6

C[C@@H]1CC[C@@](O)(CN=O)[C@@H]1C  0.0
C[C@@H]1CC[C@](C)(ON=O)[C@@H]1C  3.6 ± 0.8
CC[C@@H](C)[C@@H](C)C(=O)CN=O  7.2 ± 0.8
CCC(C)CCC(=O)CN=O  7.6 ± 0.8
CC[C@@H](C)[C@@H](C)/C(O)=C\N=O  7.7 ± 0.8

CC(=O)[n+]1ccccc1  0.0
CC(=[OH+])/C=C\C=C/C#N  49.7 ± 0.6
CC1=[N+]2C=CC(C=C2)O1  66.5 ± 0.7

C=C1C=C(CCC)SC1  0.0
CCCC(=S)C=C1CC1  35.2 ± 0.6
C#C/C=C(/CCC)SC  36.9 ± 0.6
C=C1CC1C(=S)CCC  37.7 ± 0.6

OCC1(/N=N/CCl)NCCS1  0.0
NCCS/C(C=O)=N/NCCl  0.9 ± 0.8
NCCS/C(=C/O)N/N=C/Cl  8.2 ± 0.8
NCCSC(=C/O)/N=N/CCl  9.0 ± 0.8
NC/C=[S+]/C(=C/O)[N-]NCCl  50.2 ± 2.2

C/C(C=O)=C\F  0.0
C/C(C=O)=C/F  2.0 ± 0.4
CC1=COC1F  24.4 ± 0.4

CC[C@@H](O)N[C@H](C)O  0.0
CCN[C@@H](O)[C@H](C)O  5.5 ± 0.6
CC[C@@H](NO)[C@H](C)O  39.1 ± 0.6

C[C@@]1(N)CCO[C@H]1S  0.0
N=C(CCO)CCS  4.4 ± 0.6
CC1(N)CCOSC1  5.8 ± 0.6
CC(N)(C=S)CCO  7.1 ± 0.6
C[C@@]1(N)[C@H](S)[C@H]1CO  18.5 ± 0.6
C[C@@]1(CCO)N[C@@H]1S  23.0 ± 0.6

C=C1C=CC(F)=C1C  0.0
C=C1C(C)=CC=C1F  2.4 ± 0.6
C=C1CC=C(F)C1=C  3.9 ± 0.6
C=C1C(F)=C[C@@H]2C[C@H]12  12.7 ± 0.6
FC1=CCC2=C1CC2  28.5 ± 0.6